Calculated relative energies of isomers, kcal/mol (electronic energies, gas phase; best shapes found)

C#C/C=C\C=C(\C)O  0.0
C#C/C=C\C=C(/C)O  0.0
CC1(O)C=C=CC=C1  18.9 ± 0.3
C[C@]12C=C=CC[C@H]1O2  24.8 ± 0.3

C=C1C[C@H](C)N[C@@](C)(Cl)S1  0.0
C=C1C[C@H](C)N[C@](C)(Cl)S1  3.2 ± 0.7
CC(=S)CC(C)/N=C(/C)Cl  5.9 ± 0.7
C=C(S)CC(C)/N=C(/C)Cl  10.7 ± 0.7
C/C(Cl)=N/C(C)/C=C(\C)S  10.8 ± 0.7
C=C(Cl)NC(C)CC(C)=S  17.0 ± 0.7